Isomers, calculated energies in kcal/mol (electronic energies, gas phase; best shapes found; machine-learned potential, ±0.5 kcal/mol)

CCOC(C)OC(C)=O  0
C[C@@H]1O[C@H](C)[C@](C)(O)O1  3
C=C(O)OC(C)OCC  27